Isomers by computed energy, kcal/mol (gas phase, electronic energies; best shapes found; from a machine-learned potential, ±0.7 kcal/mol)

| isomer | energy |
|---|---|
| C=CC/C(N)=C(/S)CC | 0.0 |
| C/C=C(\S)[C@]1(N)C[C@@H]1C | 7.6 |
| C/C(S)=C/[C@]1(N)C[C@@H]1C | 8.7 |
| C/C=C(\S)[C@]1([NH3+])[CH-][C@@H]1C | 78.2 |
| C/C=C(\S)C1([NH3+])C[C-]1C | 79.7 |

| isomer | energy |
|---|---|
| C=C(F)B/N=C(/N)C(=O)OC | 0.0 |
| COC1(O)C=C(F)BNC1=N | 1.2 |
| COC1(O)C=C(F)BN=C1N | 12.2 |
| COC1([O-])C=C(F)BNC1=[NH2+] | 25.9 |
| CO[C@]12O[C@H]1[C@H](F)BN=C2N | 30.1 |